Easiest reactions found, calculated (gas phase, no zero-point energy; products apart; closed-shell steps only; machine-learned potential)

**O=C1CC1c1ccc(F)cc1**

| product | reaction energy (kcal/mol) | barrier (kcal/mol) | kind |
|---|---|---|---|
| O=C=C/C=C1/C=CC(F)=CC1 | 4.9 ± 0.8 | 59.6 ± 0.8 |  |
| C=C(C=O)c1ccc(F)cc1 | -23.0 ± 0.8 | 68.2 ± 0.8 |  |


**CP(C)C1CC1=O**

| product | reaction energy (kcal/mol) | barrier (kcal/mol) | kind |
|---|---|---|---|
| C=CP(C)C.[C-]#[O+] | -15.6 ± 0.5 | 38.1 ± 0.5 | retro-[2+1] cycloaddition |
| C=PC.OC1=CC1 | 55.4 ± 0.5 | 61.6 ± 0.5 |  |
| C=C(C=O)P(C)C | -20.0 ± 0.5 | 69.7 ± 0.5 |  |


**O=C1CC1F**

| product | reaction energy (kcal/mol) | barrier (kcal/mol) | kind |
|---|---|---|---|
| C=CC(=O)F | -46.3 ± 0.3 | 28.6 ± 0.3 |  |
| C=C1OC1F | -0.9 ± 0.4 | 36.8 ± 2.0 | [1,3] shift of a group |
| F/C=C1/CO1 | 9.5 ± 0.4 | 38.8 ± 2.1 | [1,3] shift of a group |
| C=C(F)C=O | -27.2 ± 0.4 | 56.1 ± 0.4 |  |
| F.O=C1C=C1 | 9.1 ± 0.3 | 62.3 ± 0.4 | loss of hydrogen fluoride |
| CC(F)=C=O | -14.7 ± 0.3 | 62.4 ± 0.4 |  |


**CS(=O)(=O)C1CC1=O**

| product | reaction energy (kcal/mol) | barrier (kcal/mol) | kind |
|---|---|---|---|
| C=CS(C)(=O)=O.[C-]#[O+] | -16.4 ± 0.6 | 26.6 ± 0.6 | retro-[2+1] cycloaddition |
| CS(=O)(O)=CC=C=O | 24.4 ± 0.6 | 40.3 ± 0.6 |  |
| CS(=O)(=O)/C=C1\CO1 | 9.7 ± 0.6 | 42.1 ± 2.1 | [1,3] shift of a group |
| CS(=O)(O)=C1CC1=O | 41.7 ± 0.6 | 58.3 ± 0.6 | [1,3] hydrogen shift |
| C=S(=O)(O)C1CC1=O | 47.6 ± 0.6 | 65.4 ± 0.6 | [1,3] hydrogen shift |


**N#Cc1ccc(C2CC2=O)cc1**

| product | reaction energy (kcal/mol) | barrier (kcal/mol) | kind |
|---|---|---|---|
| N#CC1=CC/C(=C\C=C=O)C=C1 | 4.8 ± 0.8 | 55.9 ± 0.8 |  |
| C=C(C=O)c1ccc(C#N)cc1 | -22.7 ± 0.8 | 70.9 ± 0.8 |  |


**COCC1CC1=O**

| product | reaction energy (kcal/mol) | barrier (kcal/mol) | kind |
|---|---|---|---|
| C=CCOC.[C-]#[O+] | -17.2 ± 0.3 | 36.3 ± 0.3 | retro-[2+1] cycloaddition |
| O[C@]12COC[C@H]1C2 | -18.7 ± 0.3 | 73.7 ± 0.3 |  |
| C=C(C=O)COC | -22.8 ± 0.3 | 76.6 ± 0.3 |  |
| COCC1C=C1O | 20.7 ± 0.3 | 80.2 ± 0.3 | [1,3] hydrogen shift |


**O=C1CC1c1ccncc1**

| product | reaction energy (kcal/mol) | barrier (kcal/mol) | kind |
|---|---|---|---|
| C=Cc1ccncc1.[C-]#[O+] | -20.4 ± 0.7 | 26.7 ± 0.7 | retro-[2+1] cycloaddition |
| C=C(C=O)c1ccncc1 | -22.5 ± 0.7 | 71.9 ± 0.7 |  |
| OC1=CC1c1ccncc1 | 18.6 ± 0.7 | 79.2 ± 2.1 | [1,3] hydrogen shift |
| OC1=C(c2ccncc2)C1 | 16.5 ± 0.7 | 83.2 ± 0.7 |  |


**NC1CC1=O**

| product | reaction energy (kcal/mol) | barrier (kcal/mol) | kind |
|---|---|---|---|
| C=C([O-])C=[NH2+] | -7.1 ± 0.4 | 5.6 ± 0.4 | ring opening |
| C=C1OC1N | -0.6 ± 0.4 | 12.7 ± 0.4 | [1,3] shift of a group |
| C=CN.[C-]#[O+] | -24.1 ± 0.4 | 34.1 ± 0.4 | retro-[2+1] cycloaddition |
| C=C(N)C=O | -31.2 ± 0.4 | 62.3 ± 0.4 |  |